Easiest reactions found, calculated (electronic energies, gas phase; products apart; closed-shell steps only; from a machine-learned potential, ±0.7 kcal/mol)

Start: CC(=C=C1CCO1)N(C)N

| product | reaction energy (kcal/mol) | barrier (kcal/mol) |
|---|---|---|
| C=NN.CC#CC1CCO1 | 17.5 | 55.2 |
| C=C(/[C-]=C1\CCO1)[NH+](C)N | 45.9 | 73.5 |